Calculated barriers for different R in [R]C(Br)CC (loss of hydrogen bromide) (gas phase, electronic energies; products apart; closed-shell steps only; lowest routes found; ±0.5 kcal/mol)

R = cyanomethyl: CCC(Br)CC#N → Br.C/C=C/CC#N

R,barrier / kcal/mol,reaction energy / kcal/mol
cyclopropyl,45.8,21.3
vinyl,48.6,16.9
cyanomethyl,57.4,20.5
H,58.0,21.2
methylsulfinyl,59.8,20.1